Isomers, calculated energies in kcal/mol (gas phase, no zero-point energy; best shapes found; ±0.5 kcal/mol)

| isomer | energy |
|---|---|
| C=C1SCCS1 | 0 |
| C=CSC(C)=S | 11 |
| C=[C-][S+]1CCS1 | 61 |

| isomer | energy |
|---|---|
| O=C1CCC(O)O1 | 0 |
| O=CCCC(=O)O | 3 |
| CCC(=O)OC=O | 8 |
| O=C(O)C/C=C/O | 13 |
| OC1(O)CC=CO1 | 21 |
| OC1=CCC(O)O1 | 25 |
| O=CCC=C(O)O | 27 |
| O=CC1CC1(O)O | 38 |

| isomer | energy |
|---|---|
| CP(C)CC1O[SiH2]1 | 0 |
| C=C([SiH3])OP(C)C | 0 |
| CP(C)CC(=O)[SiH3] | 2 |
| CP(C)/C=C(\O)[SiH3] | 3 |
| CP(C)(=[SiH2])CC=O | 14 |
| CP(C)CC(O)=[SiH2] | 29 |

| isomer | energy |
|---|---|
| CS/N=C(\C)C(C)O | 0 |
| CSN/C(C)=C(\C)O | 11 |
| C=C([N-][SH+]C)C(C)O | 46 |

| isomer | energy |
|---|---|
| [N-]=[N+]=NC(=O)/C=C/CBr | 0 |
| BrC/C=C/c1nnno1 | 13 |
| [N-]=[N+]=N/C(O)=C\C=C\Br | 18 |